Computed reactions and their energies (electronic energies, gas phase; reactants and products apart; closed-shell steps only; ±0.02 eV)

C#C/C=C\OC.FCC1C[SiH2]1
* COCC=C=C[Si@@H]1C[C@@H]1CF, ΔE = -1.35 eV
* C=C=C[C@@H](OC)[Si@H]1C[C@@H]1CF, ΔE = -1.05 eV
* C#CC[C@@H](OC)[C@@]1(CF)C[SiH2]1, ΔE = -0.88 eV

C[C@@H](ON)[C@]1(C)C[C@H]1O
* C=C[C@]1(C)C[C@H]1O.NO, ΔE = 0.83 eV
* C/C(O)=C(/C)C(C)ON, ΔE = -0.60 eV
* CC(ON)C(C)(C)C=O, ΔE = -0.78 eV
* C[C@H](CC=O)[C@@H](C)ON, ΔE = -0.74 eV
* C=C([C@@H](C)O)[C@@H](C)ON, ΔE = -0.33 eV
* CC(ON)C1(C)C=C1.O, ΔE = 1.62 eV

C=C=CC(C)C(C)(C)N
* C=C[C@@H]1C[C@@H]1C(C)(C)N, ΔE = -0.18 eV
* C=C=CC(C)=C(C)C.N, ΔE = 0.52 eV
* C=C=CCC.CC(C)=N, ΔE = 0.68 eV

OCC1N=CC=C1F
* OCC1=NC=CC1F, ΔE = 0.22 eV
* OCC1(F)C=CN=C1, ΔE = 0.30 eV
* C=O.Fc1cc[nH]c1, ΔE = 0.42 eV
* C=O.FC1=CN=CC1, ΔE = 1.10 eV
* C=O.FC1=CCN=C1, ΔE = 0.96 eV
* OCn1ccc(F)c1, ΔE = -0.36 eV

C#CC(=C)C(C)(C)C(C)C
* C#CC(C)=C(C)C.C=CC, ΔE = 0.88 eV
* C=C(C)C(C)C.C=C=C=C, ΔE = 1.42 eV
* C=C1CC(C)C(C)(C)C1=C, ΔE = -1.38 eV
* C#C[C@@H]1CC[C@@H](C)C1(C)C, ΔE = -0.64 eV

CC1=CCC(=N)O1
* C/C(O)=C/CC#N, ΔE = 0.14 eV
* CC(=O)CC=C=N, ΔE = 0.88 eV
* CC(=O)/C=C\C=N, ΔE = 0.52 eV
* Cc1ccc(N)o1, ΔE = -0.09 eV
* CC1=CCN=CO1, ΔE = 0.33 eV
* C/C=C(/C)OC#N, ΔE = 0.98 eV

CC(=C=N)/C=C/N
* C/C(C#N)=C/CN, ΔE = -0.93 eV
* CC1=C(N)C1C=N, ΔE = 0.92 eV
* CC1(/C=C/N)C=N1, ΔE = 0.75 eV
* CC(=C=N)CC=N, ΔE = 0.08 eV

CCC12CN1CO2
* C=NCC(=O)CC, ΔE = -1.49 eV
* C=O.CCC1=NC1, ΔE = 0.50 eV